Isomers, calculated energies in eV (electronic energies, gas phase; best shapes found; ±0.03 eV)

N#CCCC1(O)C=COC1  0.00
C=C1OCC1(O)CCC#N  0.76
C#CC(O)(CO)CCC#N  1.09

N=C(S)C(=O)OC=S  0.00
N=CSC(=O)OC=S  0.01
O=C(OC=S)C1NS1  0.77
O=C(/C=[NH+]\[S-])OC=S  0.84
O/C(OC=S)=C1/NS1  2.22